Calculated reactions, lowest barriers found (gas phase, electronic energies; products apart; closed-shell steps only)

# CC#CCC(=S)c1ccc(Cl)cc1
  CC1=C2CC(=S)C3=C[C@@H]1C(Cl)=C[C@H]32   barrier 73.8 ± 0.9 kcal/mol   energy change 49.9 ± 0.9 kcal/mol
  CC1=C=CC(=S)C12C=CC(Cl)=CC2   barrier 111.9 ± 2.2 kcal/mol   energy change 57.9 ± 2.2 kcal/mol

---

# COc1ccc(CC(=S)OC(C)=O)cc1
  CC(=O)O.COc1ccc(C=C=S)cc1   barrier 40.0 ± 1.1 kcal/mol   energy change 16.3 ± 1.1 kcal/mol  (loss of acetic acid)

---

# CCCC(=S)CCl
  C=C.C=C(S)CCl   barrier 50.4 ± 0.5 kcal/mol   energy change 28.9 ± 0.5 kcal/mol  (loss of ethylene)
  CCC/C(S)=C\Cl   barrier 54.4 ± 0.5 kcal/mol   energy change 1.7 ± 0.5 kcal/mol  ([1,3] hydrogen shift)
  C=CCC(S)CCl   barrier 60.0 ± 0.5 kcal/mol   energy change 4.3 ± 0.5 kcal/mol
  CC/C=C(/S)CCl   barrier 60.3 ± 0.5 kcal/mol   energy change 2.3 ± 0.5 kcal/mol  ([1,3] hydrogen shift)
  CC/C=C(\S)CCl   barrier 61.5 ± 0.5 kcal/mol   energy change 0.5 ± 0.5 kcal/mol  ([1,3] hydrogen shift)
  C=CC.S=CCCl   barrier 63.6 ± 2.1 kcal/mol   energy change 28.8 ± 0.5 kcal/mol  (loss of propene)
  SC1(CCl)CCC1   barrier 70.6 ± 0.5 kcal/mol   energy change 6.1 ± 0.5 kcal/mol

---

# CP(C)C(=S)C[SiH3]
  C=C(S[SiH3])P(C)C   barrier 29.4 ± 0.5 kcal/mol   energy change -8.0 ± 0.5 kcal/mol  ([1,3] shift of a group)
  CP(C)C1C[SiH2]S1   barrier 48.3 ± 0.5 kcal/mol   energy change -21.9 ± 0.5 kcal/mol
  CP(C)/C(S)=C/[SiH3]   barrier 52.2 ± 0.5 kcal/mol   energy change 4.2 ± 0.5 kcal/mol  ([1,3] hydrogen shift)
  CP1SC1(C)C[SiH3]   barrier 61.5 ± 2.1 kcal/mol   energy change -9.2 ± 0.5 kcal/mol
  C/P=C(\C[SiH3])SC   barrier 70.7 ± 0.5 kcal/mol   energy change 6.9 ± 0.5 kcal/mol  ([1,3] shift of a group)

---

# S=C(Cc1ccncc1)Oc1ccccc1
  O=C1C=CC=CC1.S=C=Cc1ccncc1   barrier 69.7 ± 1.1 kcal/mol   energy change 43.6 ± 1.1 kcal/mol

---

# CC(F)=S
  C=C=S.F   barrier 63.6 ± 0.3 kcal/mol   energy change 22.4 ± 0.3 kcal/mol  (loss of hydrogen fluoride)
  C=C(F)S   barrier 64.0 ± 0.3 kcal/mol   energy change 12.5 ± 0.3 kcal/mol  ([1,3] hydrogen shift)